[1,5] hydrogen shift: 10 computed examples (gas phase, electronic energies; closed-shell steps only)

(barrier, reaction energy; kcal/mol)
CSC(C)(S)C(=O)C#CO → CSC(C)(S)C(O)=C=C=O: 35.4 ± 0.7, -14.8 ± 0.7
N#CCC#CC1=NC(Cl)CN1 → N#CC=C=C=C1NCC(Cl)N1: 48.5 ± 0.8, 5.7 ± 0.8
CCC(C)C(C)=C=C=S → C=C(C#CS)C(C)CC: 57.0 ± 0.7, 6.6 ± 0.6
C=C=C(C#CC)CC → C#CC(=C=CC)CC: 66.2 ± 0.3, 2.9 ± 0.3
C=C(N=C=COC)SC → COC#C/N=C(/C)SC: 72.3 ± 0.7, 6.3 ± 0.7
C=C(Cl)/C=N/CC → C/C=N/C=C(\C)Cl: 70.6 ± 0.5, -6.9 ± 0.5
COC(C=N)C(=S)C#CN → COC(C=N)C(S)=C=C=N: 39.9 ± 0.7, 3.9 ± 0.7
C=C=C(C)/N=N\C(C)=C(\C)O → C=C=C(C)N/N=C(/C)C(C)=O: 30.6 ± 0.8, -20.9 ± 0.8
BCNC/C=C\N=C → BCN/C=C/C=N\C: 31.1 ± 0.6, -10.7 ± 0.6
CC1C=C=C=NCC1 → CC1=CC#CNCC1: 50.5 ± 0.6, 0.2 ± 0.6